[R]C(C)CN ([1,3] hydrogen shift): calculated barriers for 11 substituents R (gas phase, no zero-point energy; closed-shell steps only; lowest routes found)

R = methoxy: COC(C)CN → CO[C-](C)C[NH3+]

R,barrier / kcal/mol,reaction energy / kcal/mol
carboxy,56.9 ± 0.5,44.2 ± 0.5
acetamido,64.5 ± 0.6,55.6 ± 0.6
methylthio,65.4 ± 0.4,60.5 ± 0.4
bromo,67.5 ± 0.3,63.9 ± 0.4
trifluoromethoxy,68.5 ± 0.6,65.1 ± 0.6
chloro,68.7 ± 0.3,65.5 ± 0.3
hydroxymethyl,69.9 ± 0.4,64.5 ± 0.5
phenoxy,69.9 ± 0.8,67.5 ± 0.8
methoxy,73.5 ± 0.4,71.2 ± 0.4
fluoro,74.3 ± 0.3,72.6 ± 0.3
hydroxy,76.3 ± 0.3,73.9 ± 0.3